Calculated reactions, lowest barriers found (gas phase, electronic energies; reactants and products apart; ±0.6 kcal/mol)

reaction, barrier, reaction energy (kcal/mol)
CB(C)C(C)C(N)=S -> C/C=C(/N)SB(C)C | 11.4 | -3.8
CB(C)C(C)C(N)=S -> CB(C)C(C)C(=N)S | 38.6 | 11.4
CB(C)C(C)C(N)=S -> C.CB1NC(=S)C1C | 48.7 | 0.0
CB(C)C(C)C(N)=S -> CB1S[C@](C)(N)[C@@H]1C | 53.0 | -7.1
CN(C=O)CP.OC/N=C(/O)P -> CNCP.O=COC/N=C(/O)P | 37.6 | 8.4
CC(C)=NC(=O)O -> CC(C)=N.O=C=O | 33.2 | -5.0
CC(C)=NC(=O)O -> C=C(C)N=C(O)O | 34.6 | 15.0
CC(C)=NC(=O)O -> CC(C)(O)N=C=O | 48.2 | 2.6
CC(C)=NC(=O)O -> C=C(C)N=C=O.O | 55.6 | 19.1